Lowest calculated barriers found (electronic energies, gas phase; relative to separate molecules; products apart, ions in contact; closed-shell steps only)

Start: CCCCC(C)(C=O)CC
- C=C.CCCC/C(C)=C/O: activation energy 59.8 ± 0.4 kcal/mol; reaction energy 34.2 ± 0.4 kcal/mol
- C/C=C(\C)CCCC.C=O: activation energy 72.4 ± 0.5 kcal/mol; reaction energy 30.3 ± 0.4 kcal/mol

* * *

Start: CCC=C=C/C=C(/C)Cl
- CCC#C/C=C\C(C)Cl: activation energy 55.4 ± 0.6 kcal/mol; reaction energy 0.9 ± 0.6 kcal/mol
- C#CC/C=C(/C)Cl.C=C: activation energy 64.9 ± 0.7 kcal/mol; reaction energy 33.2 ± 0.6 kcal/mol
- C=C(Cl)C1C=C1CCC: activation energy 67.7 ± 0.6 kcal/mol; reaction energy 22.1 ± 0.6 kcal/mol

* * *

Start: CC1C=CSC(Br)=C1N
- C#C.C/C=C(/N)C(=S)Br: activation energy 75.7 ± 0.7 kcal/mol; reaction energy 60.6 ± 0.6 kcal/mol
- Cc1cc[s+]cc1N.[Br-]: activation energy 85.7 ± 0.8 kcal/mol; reaction energy -3.5 ± 0.7 kcal/mol
- C/C=C\C=S.NC#CBr: activation energy 90.0 ± 0.6 kcal/mol; reaction energy 68.8 ± 0.6 kcal/mol

* * *

Start: CC/C(F)=C\S.CCC(F)C=O
- CC[C@H](F)[C@H](O)[C@@](F)(C=S)CC: activation energy 20.9 ± 0.8 kcal/mol; reaction energy -15.8 ± 0.8 kcal/mol
- CC[C@H](F)[C@H](O)[C@](F)(C=S)CC: activation energy 23.7 ± 0.8 kcal/mol; reaction energy -15.1 ± 0.8 kcal/mol
- CC/C(F)=C\OC(F)(CC)CS: activation energy 38.6 ± 0.8 kcal/mol; reaction energy -16.0 ± 0.8 kcal/mol
- CC/C(F)=C\O[C@H](S)[C@H](F)CC: activation energy 41.5 ± 0.8 kcal/mol; reaction energy -6.6 ± 0.8 kcal/mol
- C/C=C(\F)[C@H](S)OC[C@@H](F)CC: activation energy 41.7 ± 0.8 kcal/mol; reaction energy -7.1 ± 0.8 kcal/mol

* * *

Start: CC1=NN=NSC1C
- CC#N.CC=S.N#N: activation energy 14.9 ± 0.6 kcal/mol; reaction energy -47.5 ± 0.6 kcal/mol
- C/C=C(/C)N1N=NS1: activation energy 52.8 ± 2.1 kcal/mol; reaction energy 23.6 ± 0.6 kcal/mol
- C/C=C(C)\N=N\N=S: activation energy 52.8 ± 2.1 kcal/mol; reaction energy 32.8 ± 0.6 kcal/mol
- C=C1N=NNSC1C: activation energy 61.5 ± 0.6 kcal/mol; reaction energy 9.7 ± 0.6 kcal/mol
- C=C1NN=NSC1C: activation energy 66.2 ± 0.6 kcal/mol; reaction energy 1.6 ± 0.6 kcal/mol

* * *

Start: C/N=C(/N)C(C)F
- CNC(=N)C(C)F: activation energy 46.4 ± 0.5 kcal/mol; reaction energy -3.0 ± 0.5 kcal/mol
- C=C/C(N)=N\C.F: activation energy 66.2 ± 0.5 kcal/mol; reaction energy 14.4 ± 0.5 kcal/mol
- C=N/C(N)=C/C.F: activation energy 74.1 ± 0.5 kcal/mol; reaction energy 19.3 ± 0.5 kcal/mol
- C.C=N/C(N)=C\F: activation energy 92.6 ± 0.5 kcal/mol; reaction energy 34.4 ± 0.5 kcal/mol